Calculated reactions, lowest barriers found (electronic energies, gas phase; products apart; from a machine-learned potential, ±3 kJ/mol)

Reactions of C[C@@H]1N=CC=C[C@]1(C)CN
* CC1=NC=CCC1(C)CN, ΔE = -15 kJ/mol; Ea = 167 kJ/mol  ([1,5] hydrogen shift)
* C=N.CC1=CCC=NC1C, ΔE = +87 kJ/mol; Ea = 221 kJ/mol
* C[C@@H]1N[C@H]2C=C[C@]1(C)CN2, ΔE = -3 kJ/mol; Ea = 227 kJ/mol
* C[C@@H]1NC=C[C@@H]2[C@H](N)[C@]12C, ΔE = +25 kJ/mol; Ea = 242 kJ/mol
* C[C@H]1C=CN=C[C@@]1(C)CN, ΔE = +6 kJ/mol; Ea = 256 kJ/mol  ([1,5] shift of a group)
* CC1=N[C@H]2C[C@H]2[C@]1(C)CN, ΔE = +21 kJ/mol; Ea = 279 kJ/mol